[1,3] shift of a group: 11 computed examples (gas phase, electronic energies; closed-shell steps only)

(reaction energy, barrier; kcal/mol)
CONC(O)=C=O → COC(=O)C(=N)O: -83.1 ± 0.5, 23.1 ± 0.5
C=N[C@@]1(C)O[C@]1(C)C#N → CC1=NCOC1(C)C#N: -24.8 ± 0.6, 33.8 ± 0.6
C=C(F)CSN=C=CN(S)S → C=C(F)CS/N=C(S)/C=N/S: -41.3 ± 0.8, 34.4 ± 0.8
CC1(Br)C=C(O)O1 → CC1=CC(O)(Br)O1: 0.7 ± 0.5, 38.9 ± 0.5
C=C=C(Cl)SC#N → C=C(C#N)C(=S)Cl: -26.0 ± 0.5, 43.4 ± 2.1
C[C@H](C(=S)OCO)[C@@H](C)O → C[C@H](C(=O)SCO)[C@@H](C)O: -8.7 ± 0.7, 45.4 ± 0.7
COC(=S)C(C)CN → CSC(=O)C(C)CN: -14.5 ± 0.6, 50.3 ± 0.6
C=C=CC(C)(F)SC → C=C(F)/C=C(/C)SC: -13.3 ± 0.6, 55.3 ± 0.6
C=C1SCC=C1P → C=CC1(P)SC1=C: 30.9 ± 0.5, 57.8 ± 2.1
C#CC(CCl)OC → COC=C=CCCl: -3.4 ± 0.5, 65.8 ± 0.5
NC1CC2(CS1)OCCO2 → [S-]C1CC2(C[NH2+]1)OCCO2: 26.6 ± 0.7, 73.8 ± 0.7